Calculated reaction energies (gas phase, no zero-point energy; products apart; closed-shell steps only; from a machine-learned potential)

CC1(SC#N)CN1

| product | reaction energy (kcal/mol) | kind |
|---|---|---|
| CC1=NC1.N=C=S | +19.6 ± 0.5 |  |
| CC(=N)CN=C=S | -21.6 ± 0.5 |  |
| C=C(C)NN=C=S | +12.4 ± 0.5 |  |
| CC1=CN1.N=C=S | +53.9 ± 0.5 |  |


CCC#CN=C=C=S

| product | reaction energy (kcal/mol) | kind |
|---|---|---|
| CCC1=C=NC#CS1 | +35.6 ± 2.1 | ring closure (ring of 6) |
| CC=C=C=NC=C=S | -13.1 ± 2.1 | [1,5] hydrogen shift |
| S=C=CN=C=C1CC1 | -5.5 ± 2.1 |  |
| CCC1=C=NC1=C=S | +48.9 ± 2.1 | ring closure (ring of 4) |


C#CO/C(C=C)=C\C

| product | reaction energy (kcal/mol) | kind |
|---|---|---|
| CC=C=CCC=C=O | -25.2 ± 0.4 | [3,3] sigmatropic shift |
| C=[C-][O+]=C(C=C)C=C | +27.4 ± 2.0 | [1,6] hydrogen shift |
| C=C=C=CC.C=C=O | +3.7 ± 0.3 | loss of ketene |
| C=C/C(C=C=O)=C/C | -43.1 ± 0.3 | [1,3] shift of a group |
| C=C[C@@]12O[C][C@@H]1[C@@H]2C | +34.2 ± 0.3 |  |


CC[C@@](N)(CO)[C@@](C)(N)CO

| product | reaction energy (kcal/mol) | kind |
|---|---|---|
| CC(=N)CO.CCC(N)CO | +13.9 ± 0.8 |  |